Easiest reactions found, calculated (gas phase, no zero-point energy; products apart; ±2 kJ/mol)

C=C[C@@H](SC)[C@H](O)S

| product | barrier (kJ/mol) | reaction energy (kJ/mol) | kind |
|---|---|---|---|
| C=CC(C=S)SC.O | 162 | 51 | loss of water |
| C/C=C/SC.OC=S | 168 | 32 |  |
| C/C=C\SC.OC=S | 179 | 35 |  |
| C/C=C/SC.O=CS | 183 | 28 |  |
| C=CC(C=O)SC.S | 207 | 50 | loss of hydrogen sulfide |
| C=CCSC.OC=S | 301 | 43 |  |